Calculated relative energies of isomers, kcal/mol (electronic energies, gas phase; best shapes found; ±0.6 kcal/mol)

| isomer | energy |
|---|---|
| OCC1(F)OCCO1 | 0 |
| O[C@@H]1OCCO[C@H]1F | 5 |
| O/C=C(\F)OCCO | 26 |